Lowest calculated barriers found (gas phase, no zero-point energy; products apart; closed-shell steps only; from a machine-learned potential)

Start: CO[C@]1(O)CN[C@H]1O
→ CO.O=C1CNC1O: Ea = 47.2 ± 0.6 kcal/mol; ΔE = 16.8 ± 0.6 kcal/mol
→ CNC(O)C(=O)OC: Ea = 69.6 ± 0.6 kcal/mol; ΔE = -23.1 ± 0.6 kcal/mol
→ COC(O)(C=O)CN: Ea = 74.7 ± 0.6 kcal/mol; ΔE = -10.9 ± 0.6 kcal/mol

Start: C[O+](c1ccc(CN)cc1)[B-](F)(F)F
→ CF.NCc1ccc(OB(F)F)cc1: Ea = 63.2 ± 1.0 kcal/mol; ΔE = 17.8 ± 1.0 kcal/mol

Start: CC/C(Cl)=C(\S)C(C)S
→ CC[C@H](Cl)[C@]1(S)S[C@H]1C: Ea = 55.0 ± 0.6 kcal/mol; ΔE = -3.4 ± 0.6 kcal/mol
→ CC[C@H](Cl)C(=S)[C@H](C)S: Ea = 57.6 ± 0.6 kcal/mol; ΔE = -1.0 ± 0.6 kcal/mol
→ CC[C@H](Cl)[C@]1(S)S[C@@H]1C: Ea = 58.7 ± 2.1 kcal/mol; ΔE = -0.9 ± 0.6 kcal/mol
→ C/C=C(/Cl)C(=S)C(C)S.[H][H]: Ea = 63.0 ± 0.6 kcal/mol; ΔE = 35.6 ± 0.6 kcal/mol
→ C.C=C(Cl)C(=S)C(C)S: Ea = 69.8 ± 0.7 kcal/mol; ΔE = 21.2 ± 0.6 kcal/mol
→ CC/C(Cl)=C\S.CC=S: Ea = 84.1 ± 0.6 kcal/mol; ΔE = 25.5 ± 0.6 kcal/mol
→ CCC(Cl)=C=C(C)S.S: Ea = 86.9 ± 0.7 kcal/mol; ΔE = 33.7 ± 0.6 kcal/mol

Start: C/C=C(Br)\N=N/C
→ C=C/C(Br)=N\NC: Ea = 38.3 ± 0.5 kcal/mol; ΔE = -9.6 ± 0.5 kcal/mol